Computed reactions, easiest found (gas phase, electronic energies; reactants and products apart; closed-shell steps only; machine-learned potential)

**N#CC(Br)OCl.O/C=N\C(O)Br**
- N=C([C@H](Br)OCl)N(C=O)[C@H](O)Br: activation energy 163 ± 4 kJ/mol, reaction energy -86 ± 4 kJ/mol  (addition)
- N=C([C@H](O)/N=C(/O)Br)[C@H](Br)OCl: activation energy 172 ± 4 kJ/mol, reaction energy -56 ± 4 kJ/mol  (addition)
- O/C(Br)=N\[C@H](O)/N=C/[C@H](Br)OCl: activation energy 178 ± 4 kJ/mol, reaction energy -50 ± 4 kJ/mol  (addition)

---

**CC1=C(C2(C)CO2)CC[SiH2]1**
- C=C1[SiH2]CC/C1=C(\C)CO: activation energy 241 ± 3 kJ/mol, reaction energy -13 ± 3 kJ/mol
- CC1=C(C(C)C=O)CC[SiH2]1: activation energy 244 ± 9 kJ/mol, reaction energy -80 ± 3 kJ/mol
- C=C(CO)C1=C(C)[SiH2]CC1: activation energy 246 ± 3 kJ/mol, reaction energy -32 ± 3 kJ/mol
- C=C1[SiH2]CC/C1=C(/C)CO: activation energy 276 ± 3 kJ/mol, reaction energy -14 ± 3 kJ/mol
- C.C=C1[SiH2]CC/C1=C1/CO1: activation energy 368 ± 3 kJ/mol, reaction energy 142 ± 3 kJ/mol  (loss of methane)

---

**C=C(CS)/C(F)=C1/CC1=C**
- FC1=C(CS)CCC2=C1C2: activation energy 153 ± 3 kJ/mol, reaction energy -2 ± 3 kJ/mol  (ring closure (ring of 6))
- C#CC(=C)/C(F)=C(\C)CS: activation energy 261 ± 3 kJ/mol, reaction energy -45 ± 3 kJ/mol

---

**CN1CCPC(N)=C1O**
- C[NH+]1CCPC(N)=C1[O-]: activation energy 173 ± 3 kJ/mol, reaction energy 91 ± 3 kJ/mol  ([1,3] hydrogen shift)
- C/N=C(\O)C(N)=P.C=C: activation energy 216 ± 3 kJ/mol, reaction energy 144 ± 3 kJ/mol  (retro-[4+2] cycloaddition)
- CN1CCP=C([NH3+])[C-]1O: activation energy 248 ± 3 kJ/mol, reaction energy 195 ± 3 kJ/mol  ([1,3] hydrogen shift)
- C=CN(C)C(O)C(N)=P: activation energy 373 ± 3 kJ/mol, reaction energy 87 ± 3 kJ/mol